Calculated reaction energies (electronic energies, gas phase; reactants and products apart; closed-shell steps only; ±2 kJ/mol)

C/C=C(\C)C(C)B(C)O

| product | reaction energy (kJ/mol) |
|---|---|
| CB1O[C@@H](C)[C@H](C)[C@H]1C | -39 |

C=C/C([SiH3])=C(/C)NO

| product | reaction energy (kJ/mol) |
|---|---|
| C/C=C([SiH3])\C(C)=N\O | -56 |
| CC(=N)/C([SiH3])=C\CO | -158 |
| C=C=C([SiH3])C(C)=N.O | -85 |
| CC1=C([SiH3])CCON1 | -47 |
| C=C(NO)/C([SiH3])=C\C | 0 |

O=C1CC=C=C(Cl)C1

| product | reaction energy (kJ/mol) |
|---|---|
| C=C=O.C=CC#CCl | 114 |
| Cl.O=C1C=CC#CC1 | 114 |
| O=C1CC=C2[C@@H]1[C@H]2Cl | 44 |
| O=C1CC=C2[C@@H]1[C@@H]2Cl | 47 |
| OC1=CC(Cl)=C=CC1 | 41 |
| OC1=CC=C=C(Cl)C1 | 39 |
| O=C1C=C(Cl)C=CC1 | -195 |

CN(N)[SiH3].CSC12C=C1C2

| product | reaction energy (kJ/mol) |
|---|---|
| CSC1=CC([SiH2]N(C)N)C1 | -326 |
| CSC1=C[C-]([NH2+]N(C)[SiH3])C1 | -17 |
| CSC1=CC(NN(C)[SiH3])C1 | -277 |

C#C[C@@](C)(Cl)[C@H](C)O

| product | reaction energy (kJ/mol) |
|---|---|
| C=C=C(C)Cl.CC=O | 62 |
| C#CC(C)C(C)=O.Cl | 18 |
| C#CC(=C)C(C)O.Cl | 73 |
| CC(=C=CCl)C(C)O | 2 |
| C#C/C(C)=C(/C)O.Cl | 31 |
| C=C=C(C)Cl.C=CO | 101 |
| C#C[C@@H](CCl)[C@H](C)O | 5 |
| C#CC(C)(Cl)C=C.O | 74 |
| C=C1O[C@@H](C)[C@]1(C)Cl | -42 |
| C.C#CC(C)(Cl)C=O | 66 |
| C#CC(C)Cl.CC=O | 71 |

CC1=N[C@@H]2C/C(=C/O)[C@H](C1)O2

| product | reaction energy (kJ/mol) |
|---|---|
| CC1=NC(O)CC(C=O)=CC1 | -8 |
| CC(C)=NC1CC(C=O)=CO1 | 23 |
| CC1=N[C@@H]2C[C@H](C=O)[C@H](C1)O2 | -28 |
| C=C(C)/N=C\C/C(C=O)=C/O | 62 |
| CC1=NC(O)C/C(=C/O)C=C1 | 14 |
| C[C@@H]1C[C@@H]2O[C@H]3C[C@]2(C=O)N13 | 89 |
| C[C@@]12C[C@@H]3O[C@@H](C[C@@]31C=O)N2 | 31 |
| CC1=NC2C/C(=C/O)[C-](C1)[OH+]2 | 308 |

C=C1C=NCC(O)O1

| product | reaction energy (kJ/mol) |
|---|---|
| CC(=O)/C=N\CC=O | 14 |
| C=C(O)/C=N\CC=O | 50 |
| CC1=CN=CC(O)O1 | -11 |
| CC(=O)/C=N\C=C\O | 25 |
| C=NCC(=C)OC=O | 33 |
| C=C(O)/C=N\C=C\O | 72 |
| C=C(/C=N\C)OC=O | 35 |

CC1CCC=C(O)C1=C=CS

| product | reaction energy (kJ/mol) |
|---|---|
| CC1CCCC(O)=C1C1=CS1 | 58 |
| CC(C#CCS)CCC=C=O | 93 |
| CCCC/C=C(/O)C#CC=S | 105 |

COC(C(=O)CN)C(C)C

| product | reaction energy (kJ/mol) |
|---|---|
| C=O.CC(C)/C=C(\O)CN | 72 |
| C=CC.CO/C=C(/O)CN | 151 |

CCC#CC(=O)ONC

| product | reaction energy (kJ/mol) |
|---|---|
| C=N.CCC#CC(=O)O | -81 |
| CCC#CC(=O)OCN | -165 |

C#CC1CCS1

| product | reaction energy (kJ/mol) |
|---|---|
| C1=CCCSC=1 | 1 |
| C=C=CCC=S | -3 |

NC1C=CCC=C1O

| product | reaction energy (kJ/mol) |
|---|---|
| N[C@@H]1[C@@H]2CC=C[C@]12O | 81 |
| N[C@@H]1[C@@H]2C=CC[C@]12O | 81 |
| NC1=C(O)[C@@H]2C[C@@H]2C1 | 46 |
| O[C@@]12CCC=C[C@@H]1N2 | 55 |
| OC1=CCC[C@@H]2N[C@H]12 | 71 |
| NC/C=C\CC=C=O | 98 |
| N=C/C=C\C/C=C/O | 96 |